Calculated reactions and barriers (gas phase, electronic energies; relative to separate molecules; products apart, ions in contact; closed-shell steps only; ±3 kJ/mol)

C[C@:1]1([Cl:2])OC[C@@H:3]1C=O>>C[C:1]1=[C:3](C=O)CO1.[ClH:2]
broken C1–Cl2, C3–H4; formed Cl2–H4
Ea = 152 kJ/mol, ΔE = 67 kJ/mol

O=C[C@H]1CO[C@:2]1([CH3:1])[Cl:3]>>O=CC1CO[C:2]1=[CH2:1].[ClH:3]
broken C1–H4, C2–Cl3; formed Cl3–H4
Ea = 167 kJ/mol, ΔE = 86 kJ/mol

C[C@:1]1(Cl)[O:2][CH2:3][C@@H:4]1C=O>>C[C:1](Cl)=[O:2].O=C[CH:4]=[CH2:3]
broken C1–C4, O2–C3
Ea = 226 kJ/mol, ΔE = -18 kJ/mol

C[C@:1]1(Cl)[O:2][CH2:3][C@@H:4]1C=O>>C/[C:1](Cl)=[CH:4]\C=O.[O:2]=[CH2:3]
broken C1–O2, C3–C4
Ea = 246 kJ/mol, ΔE = 52 kJ/mol

CC1(C)[C@@H]2[C@H:2]([NH:1]1)[C@H:3]2[SiH3]>>CC(C)(C1[CH:2]=[C:3]1[SiH3])[NH2:1]
broken N1–C2, C3–H4; formed N1–H4
Ea = 268 kJ/mol, ΔE = 41 kJ/mol

C[C@]1(C[NH2:4])[C@:2](N=[CH2:1])(O[SiH2]O)[S:3]1>>CC1([S-:3])C[NH2+:4][CH2:1]N=[C:2]1O[SiH2]O
broken C2–S3; formed C1–N4
Ea = 89 kJ/mol, ΔE = -32 kJ/mol

C[C@@]1(CN)S[C@]1(O[SiH2][OH:3])[N:2]=[CH2:1]>>C[C@@]1(CN)S[C@@]12O[SiH2][O:3][CH2:1][NH:2]2
broken O3–H4; formed C1–O3, N2–H4
Ea = 177 kJ/mol, ΔE = -18 kJ/mol

C[C@@:3]1(CN)S[C@@:2]1(N=[CH2:1])O[SiH2]O>>C[C:3]1(CN)S[C:2](O[SiH2]O)=N[CH2:1]1
broken C2–C3; formed C1–C3
Ea = 225 kJ/mol, ΔE = -118 kJ/mol

C[C@@]1(CN)S[C@@:3]1([N:2]=[CH2:1])[O:4][SiH2:5]O>>C[C@@]1(CN)S/[C:3]1=[N+:2](/[CH3:1])[Si@H:5](O)[O-:4]
broken C3–O4, Si5–H6; formed C1–H6, N2–Si5
Ea = 245 kJ/mol, ΔE = -27 kJ/mol

C=N[C@@]1(O[SiH2]O)[S:1][C@:2]1(CN)[CH3:3]>>C=NC(O[SiH2]O)([SH:1])[C:2](CN)=[CH2:3]
broken S1–C2, C3–H4; formed S1–H4
Ea = 265 kJ/mol, ΔE = 53 kJ/mol

C[C@:4]1([CH2:5]N)[C@:2](N=[CH2:1])(O[SiH2]O)[S:3]1>>C[C:4](/[C:2](=N\[CH2:1][CH2:5]N)O[SiH2]O)=[S:3]
broken C2–S3, C4–C5; formed C1–C5
Ea = 300 kJ/mol, ΔE = -24 kJ/mol

CC/N=[CH:2]/[Cl:3].N[C@@H]1[C@@H](S)C[NH:1]1>>CC/N=[CH:2]/[NH+:1]1CC(S)C1N.[Cl-:3]
broken C2–Cl3; formed N1–C2
Ea = 85 kJ/mol, ΔE = -81 kJ/mol

N#C/C(Br)=C(\C=[NH2+:2])[O-:1]>>N#C/C(Br)=C(\C=[NH:2])[OH:1]
broken N2–H3; formed O1–H3
Ea = 13 kJ/mol, ΔE = -55 kJ/mol

N#C/[C:1](Br)=C(/[O-])C=[NH2+:2]>>N#C[CH:1](Br)C(=O)C=[NH:2]
broken N2–H3; formed C1–H3
Ea = 125 kJ/mol, ΔE = -35 kJ/mol

CONC[C:1](C)([F:2])[O:3][PH2:4]>>CONC[C:1](C)=[O:3].[F:2][PH2:4]
broken C1–F2, O3–P4; formed F2–P4
Ea = 197 kJ/mol, ΔE = 22 kJ/mol

CON[CH2:1][C:2](C)(OP)[F:3]>>CON/[CH:1]=[C:2](/C)OP.[FH:3]
broken C1–H4, C2–F3; formed F3–H4
Ea = 239 kJ/mol, ΔE = 78 kJ/mol

CC(F)(OP)[CH2:3][NH:2][O:1]C>>CC(F)(OP)[CH:3]=[NH:2].C[OH:1]
broken O1–N2, C3–H4; formed O1–H4
Ea = 247 kJ/mol, ΔE = -71 kJ/mol

CONC[C:1](F)([CH3:2])[O:3]P>>CONC[C:1](F)=[CH2:2].P[OH:3]
broken C1–O3, C2–H4; formed O3–H4
Ea = 298 kJ/mol, ΔE = 104 kJ/mol